Computed reactions, easiest found (electronic energies, gas phase; reactants and products apart; closed-shell steps only; ±0.8 kcal/mol)

{
  "reactant": "N#CCCC(=O)Cl.c1c[nH]cn1",
  "reactions_kcal_mol": [
    {
      "product": "N#CCC[C@]1(Cl)O[C@@H]2N=C[C@H]1N2",
      "barrier": 30.3,
      "reaction_energy": 18.3,
      "type": "[4+2] cycloaddition"
    },
    {
      "product": "N#CC/C=C(/Cl)OC1CN=CN1",
      "barrier": 45.0,
      "reaction_energy": 18.4,
      "type": "addition"
    },
    {
      "product": "N#CC/C=C(\\Cl)OC1CN=CN1",
      "barrier": 45.5,
      "reaction_energy": 21.8,
      "type": "addition"
    },
    {
      "product": "N=C(CCC(=O)Cl)C1C=NC=N1",
      "barrier": 45.8,
      "reaction_energy": 7.3,
      "type": "addition"
    },
    {
      "product": "N#CCCC(O)(Cl)n1ccnc1",
      "barrier": 55.4,
      "reaction_energy": -3.8,
      "type": "addition"
    },
    {
      "product": "O=C(Cl)CC/C=N/C1C=NC=N1",
      "barrier": 67.2,
      "reaction_energy": 14.6,
      "type": "addition"
    }
  ]
}

* * *

{
  "reactant": "C/C(N)=C\\O.CNSCOC",
  "reactions_kcal_mol": [
    {
      "product": "CNSCOC[C@H](O)[C@@H](C)N",
      "barrier": 96.8,
      "reaction_energy": -24.5,
      "type": "addition"
    }
  ]
}

* * *

{
  "reactant": "C[C@H]1OCC[C@H]1C#CC(=O)F",
  "reactions_kcal_mol": [
    {
      "product": "C=COCCC=C=CC(=O)F",
      "barrier": 54.6,
      "reaction_energy": 11.2
    },
    {
      "product": "C[C@H]1OCC[C@H]1C(F)=C=C=O",
      "barrier": 55.2,
      "reaction_energy": 9.3,
      "type": "[1,3] shift of a group"
    },
    {
      "product": "CC1OCCC1=C=C=C=O.F",
      "barrier": 65.7,
      "reaction_energy": 29.5,
      "type": "loss of hydrogen fluoride"
    },
    {
      "product": "C/C=C(/C#CC(=O)F)CCO",
      "barrier": 72.6,
      "reaction_energy": 7.2
    },
    {
      "product": "C=C[C@@H](C#CC(=O)F)[C@@H](C)O",
      "barrier": 85.0,
      "reaction_energy": 9.4
    },
    {
      "product": "C[C@H]1OC[C@H]2/C(=C/C(=O)F)[C@@H]12",
      "barrier": 91.4,
      "reaction_energy": -4.4
    }
  ]
}